Computed reactions, easiest found (gas phase, electronic energies; machine-learned potential)

From C=C(NO)C(C)(C)N
  C/C(=[NH+]\[O-])C(C)(C)N   barrier 33 ± 1 kcal/mol, ΔE = -5 ± 1 kcal/mol  ([1,4] hydrogen shift)
  CC(C)(N)C(=N)CO   barrier 50 ± 1 kcal/mol, ΔE = -36 ± 1 kcal/mol  ([1,3] shift of a group)
  C=C([NH2+][O-])C(C)(C)N   barrier 52 ± 1 kcal/mol, ΔE = 22 ± 1 kcal/mol  ([1,2] hydrogen shift)
  C/C(=N/O)C(C)(C)N   barrier 54 ± 1 kcal/mol, ΔE = -11 ± 1 kcal/mol  ([1,3] hydrogen shift)
  CC(C)(N)C1(O)CN1   barrier 57 ± 2 kcal/mol, ΔE = -25 ± 1 kcal/mol